Loss of water: 15 computed examples (gas phase, electronic energies; products apart; closed-shell steps only; machine-learned potential, ±0.6 kcal/mol)

reaction energy in kcal/mol
- COC(O)CBr → CO/C=C\Br.O: +21
- CCC(O)(CC(F)(F)F)OC → CC/C(=C/C(F)(F)F)OC.O: +21
- CC(NN)=C(O)O → CC(=C=O)NN.O: +20
- C=C(Br)C(C)(O)CF → C=C(Br)/C(C)=C\F.O: +15
- C=C1CCC(CN(O)Cl)C1 → C=C1CCC(/C=N/Cl)C1.O: -26
- O=C1C=CNC1(O)S → O.O=C1C=CNC1=S: +6
- COCC(O)(CBr)OC → CO/C=C(\CBr)OC.O: +19
- CCC(O)OC → C/C=C/OC.O: +18
- COC(O)(S)Cc1ccc(F)cc1 → COC(=S)Cc1ccc(F)cc1.O: +3
- COC(O)(COC(F)(F)F)C1CC1 → COC(COC(F)(F)F)=C1CC1.O: +29
- C[C@@](N)([C@@H](F)[SiH3])[C@H](O)S → C[C@](N)(C=S)[C@@H](F)[SiH3].O: +14
- COC(C)(O)CC(=O)O → CO/C(C)=C/C(=O)O.O: +16
- COC(C)(O)C=O → C=C(C=O)OC.O: +17
- CC1=C(C)C(O)CSC1 → CC1=CCSC=C1C.O: +9
- C=CCCC(O)(Br)OC → C=CC/C=C(/Br)OC.O: +23